Computed reactions, easiest found (gas phase, electronic energies; relative to separate molecules; products apart, ions in contact; closed-shell steps only; from a machine-learned potential)

# C=CC=C(O)O.CCNSN

| product | barrier (kJ/mol) | reaction energy (kJ/mol) | kind |
|---|---|---|---|
| CCNSNCCC=C(O)O | 266 ± 3 | -65 ± 3 | addition |


# CN1CN=C(N=O)CC1CCl

| product | barrier (kJ/mol) | reaction energy (kJ/mol) | kind |
|---|---|---|---|
| CN1CN2N3O[C@@]23C[C@H]1CCl | 216 ± 9 | 180 ± 3 |  |
| C[NH+]1C[N-]C(N=O)=CC1CCl | 238 ± 3 | 139 ± 3 | hydrogen shift |
| C=C1CC(N=O)=NCN1C.Cl | 263 ± 3 | 50 ± 3 | loss of hydrogen chloride |
| CNC/N=C(\C/C=C\Cl)N=O | 291 ± 3 | 83 ± 3 |  |


# COC/C(SO)=C1/CO1

| product | barrier (kJ/mol) | reaction energy (kJ/mol) | kind |
|---|---|---|---|
| COCC(=S)C(=O)CO | 152 ± 3 | -163 ± 3 |  |
| COCC(=S)C1(O)CO1 | 230 ± 3 | -92 ± 3 | [1,3] shift of a group |
| COC/C(=C\C=O)SO | 284 ± 9 | -122 ± 3 |  |
| COCC1=[S+]C=C1[O-].O | 285 ± 3 | 70 ± 9 | loss of water |


# C=NP(C)CO.CC1=CC(F)C1

| product | barrier (kJ/mol) | reaction energy (kJ/mol) | kind |
|---|---|---|---|
| C=C1C[C@@H](F)[C@@H]1N(C)P(C)CO | 193 ± 4 | -66 ± 4 | addition |
| CC1=C[C@@H](F)[C@@H]1N(C)P(C)CO | 196 ± 4 | -73 ± 4 | addition |


# CC(Cl)(C=O)CF

| product | barrier (kJ/mol) | reaction energy (kJ/mol) | kind |
|---|---|---|---|
| CC(F)(C=O)CCl | 245 ± 2 | -6 ± 2 |  |
| C[C@@]1(CF)O[C@@H]1Cl | 250 ± 2 | 79 ± 2 |  |
| C=C(C=O)CF.Cl | 251 ± 2 | 66 ± 2 | loss of hydrogen chloride |
| C/C(C=O)=C\F.Cl | 253 ± 2 | 52 ± 2 | loss of hydrogen chloride |
| C=C(C)Cl.O=CF | 257 ± 2 | 34 ± 2 |  |
| O=CC(CF)CCl | 325 ± 2 | 7 ± 2 |  |
| C/C(Cl)=C/F.C=O | 345 ± 2 | 132 ± 2 | loss of formaldehyde |
| F.O=CC1(Cl)CC1 | 380 ± 2 | 75 ± 2 | loss of hydrogen fluoride |


# CSCC(CN)ON

| product | barrier (kJ/mol) | reaction energy (kJ/mol) | kind |
|---|---|---|---|
| CS/C=C\CN.NO | 287 ± 2 | 72 ± 2 |  |
| C=C(CSC)ON.N | 308 ± 2 | 54 ± 2 | loss of ammonia |


# COSC#CCl.N=NC1(F)NS1

| product | barrier (kJ/mol) | reaction energy (kJ/mol) | kind |
|---|---|---|---|
| CO/[S+]=C(\[C]Cl)NC(F)([S-])N=N | 103 ± 4 | 41 ± 9 |  |
| CO[S+]=C=C(Cl)N[N-]C1(F)NS1 | 127 ± 9 | -83 ± 4 | addition |
| CO[S+]=C=CCl.[N-]=NC1(F)NS1 | 129 ± 4 | 63 ± 9 | hydrogen transfer between molecules |


# C=C1CCCN1C

| product | barrier (kJ/mol) | reaction energy (kJ/mol) | kind |
|---|---|---|---|
| CC1=[N+](C)[CH-]CC1 | 338 ± 2 | 135 ± 2 | [1,4] hydrogen shift |
| C=CC/C(C)=N/C | 342 ± 9 | 50 ± 2 |  |
| CN1C[C@@H]2C[C@@]21C | 402 ± 9 | 144 ± 2 |  |
| C=CCCCN=C | 412 ± 9 | 77 ± 2 |  |